Easiest reactions found, calculated (gas phase, no zero-point energy; reactants and products apart; closed-shell steps only; machine-learned potential)

reaction, reaction energy, barrier (kcal/mol)
C=C1O[C@@H](F)C[C@H]1C>>C=C1OC=CC1C.F,20 ± 1,57 ± 1
C=C1O[C@@H](F)C[C@H]1C>>C=C(F)C(C)CC=O,11 ± 1,79 ± 1
C=C1O[C@@H](F)C[C@H]1C>>C#C[C@H](C)C[C@@H](O)F,26 ± 1,89 ± 1
C=C1O[C@@H](F)C[C@H]1C>>C=C=C(C)CC(O)F,25 ± 1,94 ± 1
C=C1O[C@@H](F)C[C@H]1C>>C=CC(C)CC(=O)F,-6 ± 1,100 ± 1
C[C@@H]1COC[C@]1(F)C#N>>CC1=C(C#N)COC1.F,5 ± 1,63 ± 1
C[C@@H]1COC[C@]1(F)C#N>>C=CCOCC(F)=C=N,52 ± 1,71 ± 1
C[C@@H]1COC[C@]1(F)C#N>>C=C(C)C(F)(C#N)CO,9 ± 1,84 ± 1
C[C@@H]1COC[C@]1(F)C#N>>C[C@@H]1[C@@H]2N[C][C@@]1(F)CO2,39 ± 1,90 ± 1
C[C@@H]1COC[C@]1(F)C#N>>C[C@@H]1CO[C@H](C#N)[C@@H]1F,0 ± 1,106 ± 1
C/C=C1\S[C@@H](O)[C@H]1F>>CCC(=S)C(F)C=O,-2 ± 1,40 ± 1
C/C=C1\S[C@@H](O)[C@H]1F>>C/C=C(\S)C(F)C=O,-2 ± 1,46 ± 2
FCON1[C@@H]2C[C@@H]21>>FCOC1CC=N1,-59 ± 1,33 ± 1
C[C@@H]1CCO[C@@](O)(F)C1>>CC1CCOC(=O)C1.F,8 ± 1,38 ± 1
C[C@@H]1CCO[C@@](O)(F)C1>>CC1C=C(O)OCC1.F,25 ± 1,51 ± 1
C[C@@H]1CCO[C@@](O)(F)C1>>CC(CCO)CC(=O)F,8 ± 1,51 ± 1
C[C@@H]1CCO[C@@](O)(F)C1>>CC1C=C(F)OCC1.O,29 ± 1,78 ± 1
C[C@@H]1CCO[C@@](O)(F)C1>>CC(C)CCOC(=O)F,2 ± 1,87 ± 1
C[C@@H]1CCO[C@@](O)(F)C1>>CC(/C=C(/O)F)CCO,31 ± 1,88 ± 1
Cc1ccoc1O.O/C(F)=C\CS>>C[C@@]1([C@](O)(F)CCS)C=COC1=O,-38 ± 1,17 ± 1
Cc1ccoc1O.O/C(F)=C\CS>>CC1=C[C@@H]2O[C@@]1(O)[C@@](O)(F)[C@@H]2CS,-24 ± 1,21 ± 1
Cc1ccoc1O.O/C(F)=C\CS>>CC1=C(O)OC[C@@H]1[C@@H](CS)C(=O)F,-31 ± 1,22 ± 1
Cc1ccoc1O.O/C(F)=C\CS>>CC1=C(O)O[C@@H]([C@H](CS)C(=O)F)C1,-31 ± 1,27 ± 1
Cc1ccoc1O.O/C(F)=C\CS>>C[C@@H]1C=CO[C@@]1(O)[C@H](CS)C(=O)F,-32 ± 1,28 ± 1
Cc1ccoc1O.O/C(F)=C\CS>>C[C@@]1([C@@H](CS)[C@H](O)F)C=COC1=O,-32 ± 1,32 ± 1
Cc1ccoc1O.O/C(F)=C\CS>>CC1=C(O)OC(SC/C=C(\O)F)C1,-11 ± 1,43 ± 1
CCNC(C#CCCl)ON>>CC/N=C\C#CCCl.[NH3+][O-],38 ± 1,34 ± 1
CCNC(C#CCCl)ON>>CCNC=C=CCCl.N=O,25 ± 1,43 ± 1
CCNC(C#CCCl)ON>>C=C=C=C(NCC)ON.Cl,17 ± 1,60 ± 1
CCNC(C#CCCl)ON>>CCNC=C=C=CCl.NO,20 ± 1,65 ± 1
CCNC(C#CCCl)ON>>CCNC(=O)C#CCCl.N,-51 ± 1,73 ± 1
C=C1SCCC=C1OC>>C=[O+][C-]1CCCSC1=C,44 ± 1,60 ± 1
C=C1SCCC=C1OC>>COC1=C(C)SCC=C1,1 ± 1,65 ± 1
C=C1SCCC=C1OC>>C=C1SCCC(C)C1=O,-18 ± 1,75 ± 1
C=C1SCCC=C1OC>>C=C/C=C(/OC)C(=C)S,19 ± 1,76 ± 1